Isomers by computed energy, kcal/mol (electronic energies, gas phase; best shapes found; machine-learned potential)

CNC(C(=N)CF)C(C)(C)O  0.0
CN[C@H]1C(C)(C)O[C@]1(N)CF  4.5 ± 0.8
CNC(/C(N)=C\F)C(C)(C)O  9.2 ± 0.8
CN1[C@H](C(C)(C)O)[C@@]1(N)CF  11.7 ± 0.8

C=C1CC=C(C)N1C  0.0
C=NC(=C)/C(C)=C/C  14.7 ± 0.6
C=NC(=C)/C(C)=C\C  16.9 ± 0.6
C=CC(C)(C=C)N=C  24.6 ± 0.6
C=CC1(C)C(=C)N1C  40.8 ± 0.6

N=C1C=C(Br)SCC1  0.0
C=C/C(N)=C/C(=S)Br  6.4 ± 0.6
NC1=C=C(Br)SCC1  34.2 ± 0.6

CC1CON=C1CN  0.0
CC1=C(CN)NOC1  14.6 ± 0.6
C[C@H]1CON[C@@]12CN2  25.9 ± 0.6
[CH2-]/[NH+]=C1/NOCC1C  49.6 ± 0.6
[CH2-]/[NH+]=C1\NOCC1C  51.9 ± 0.6

C=C(C)C1(C)CCNCC1  0.0
C=CC(C)(CCN)C(=C)C  15.7 ± 0.7
C=C1C[C@H](C)[C@@]1(C)CCN  16.9 ± 0.7

O=C1OC/C(=N/O)O1  0.0
O=c1occ(NO)o1  14.3 ± 0.6
O=CO/C(C=O)=N\O  16.1 ± 0.6

C=C=C/N=C/N  0.0
C=C=CNC=N  0.7 ± 0.4
C=C/C=N\[C]N  10.7 ± 0.4
C=C[C]/N=C\N  23.6 ± 0.4

C1CNPC1  0.0
C=NPCC  16.5 ± 0.4
CC/P=N/C  17.0 ± 0.4
C=[NH+][P-]CC  32.1 ± 0.4

C=C/C=C(\C=C=O)OC#N  0.0
C=CCC(=C=C=O)OC#N  15.8 ± 0.7
N#COC(=C=C=O)C1CC1  19.5 ± 0.7

C#C/C(=C/SC)CO  0.0
C#CC1(CSC)CO1  14.8 ± 0.6
CSCC1=C=COC1  24.6 ± 0.6